Lowest calculated barriers found (gas phase, electronic energies; reactants and products apart; closed-shell steps only; from a machine-learned potential)

Reactant: C=C1CCCC1(Br)C#N
Product: Br.C=C1CCC=C1C#N
Barrier: 48.1 ± 2.1 kcal/mol
Reaction energy: 10.4 ± 0.7 kcal/mol

Reactant: C=C1CCCC1(Br)C#N
Product: C#CCCCC(Br)=C=N
Barrier: 80.4 ± 0.7 kcal/mol
Reaction energy: 56.5 ± 0.6 kcal/mol

Reactant: C=C1CCCC1(Br)C#N
Product: C=CC/C(C)=C(/Br)C#N
Barrier: 81.2 ± 2.1 kcal/mol
Reaction energy: 14.5 ± 0.6 kcal/mol

Reactant: C=C1CCCC1(Br)C#N
Product: C=CC(Br)(C#N)C(=C)C
Barrier: 88.3 ± 2.1 kcal/mol
Reaction energy: 19.6 ± 0.6 kcal/mol

Reactant: C=C1CCCC1(Br)C#N
Product: BrC12[C]NC=C1CCC2
Barrier: 93.7 ± 0.6 kcal/mol
Reaction energy: 39.5 ± 0.6 kcal/mol

Reactant: C=C=C1CNO1.O=C1[C@@H](O)[C@@H]1O
Product: O=C1[C@@H](O)[C@@H]1OC/C=C1\CNO1
Barrier: 47.5 ± 0.8 kcal/mol
Reaction energy: -31.9 ± 0.8 kcal/mol

Reactant: C=C=C[C@@H]1OCNC[C@@]1(C)N
Product: C=C=C[C@H](O)[C@](C)(N)CN=C
Barrier: 62.5 ± 0.8 kcal/mol
Reaction energy: 9.7 ± 0.8 kcal/mol

Reactant: C=C=C[C@@H]1OCNC[C@@]1(C)N
Product: C#C/C=C\C(C)(N)CNCO
Barrier: 67.5 ± 0.8 kcal/mol
Reaction energy: 13.8 ± 0.8 kcal/mol

Reactant: C=C=C[C@@H]1OCNC[C@@]1(C)N
Product: C=C=C=CC(C)(N)CNCO
Barrier: 72.8 ± 0.8 kcal/mol
Reaction energy: 20.5 ± 0.8 kcal/mol

Reactant: C=C=C[C@@H]1OCNC[C@@]1(C)N
Product: C#C[C@@H]1OCNC[C@@]1(C)NC
Barrier: 109.2 ± 0.8 kcal/mol
Reaction energy: 10.8 ± 0.8 kcal/mol

Reactant: C#CCCN=C.P[C@@]12C[C@@H]1CO2
Product: C=NCCC(=C)P[C@@]12C[C@@H]1CO2
Barrier: 46.7 ± 0.8 kcal/mol
Reaction energy: -40.1 ± 0.8 kcal/mol

Reactant: C#CCCN=C.P[C@@]12C[C@@H]1CO2
Product: C#CCCN(C)P[C@@]12C[C@@H]1CO2
Barrier: 49.6 ± 2.2 kcal/mol
Reaction energy: -26.1 ± 0.8 kcal/mol